Calculated reaction energies (electronic energies, gas phase; relative to separate molecules; products apart, ions in contact; closed-shell steps only)

CC(C)Br.FB(F)F

| product | reaction energy (kcal/mol) |
|---|---|
| CC(C)F.FB(F)Br | 24.3 ± 0.6 |
| CC(Br)CB(F)F.F | 31.6 ± 0.6 |
| CC(C)(Br)B(F)F.F | 32.5 ± 0.6 |

CCO.NCCBr

| product | reaction energy (kcal/mol) |
|---|---|
| Br.CCOCCN | 4.6 ± 0.5 |
| CC[OH+]CCN.[Br-] | 34.4 ± 0.5 |
| Br.CC=O.CCN | 8.6 ± 0.5 |

C=C(CN)C(=C=S)CF

| product | reaction energy (kcal/mol) |
|---|---|
| C=C1C[NH2+]C([S-])=C1CF | -8.2 ± 0.6 |
| C=C(C=[NH2+])/C(=C/[S-])CF | 18.5 ± 2.1 |
| NCC1=C(CF)C(=S)C1 | 0.0 ± 0.6 |

BrCCC1CO1.C=CC(=C)C

| product | reaction energy (kcal/mol) |
|---|---|
| CC(C)=CC[C@@H]1O[C@H]1CCBr | -25.0 ± 0.8 |
| CC1=CCCC(CCBr)OC1 | -42.3 ± 0.8 |

CC(CO)N=C=S

| product | reaction energy (kcal/mol) |
|---|---|
| CC1COC(S)=N1 | 1.2 ± 0.5 |
| C=CCO.N#CS | 33.5 ± 0.5 |
| C/C=C\O.N#CS | 27.8 ± 0.5 |
| C=CCO.N=C=S | 25.1 ± 0.5 |
| CC(CO)SC#N | 4.0 ± 0.5 |
| C/C=N/C=S.C=O | 41.6 ± 0.5 |
| C/C=N\C=S.C=O | 39.6 ± 0.5 |
| C/C(CO)=N/C=S | 15.2 ± 0.5 |

CO[C@@]1(Cl)CC[C@@H](C)C1

| product | reaction energy (kcal/mol) |
|---|---|
| COC1=CCC(C)C1.Cl | 17.5 ± 0.6 |
| CC1C=C(Cl)CC1.CO | 20.4 ± 0.7 |
| C=CCC(Cl)(CC)OC | 17.1 ± 0.6 |
| COC1(Cl)CCCCC1 | -5.1 ± 0.6 |

CC/C=C/OCN

| product | reaction energy (kcal/mol) |
|---|---|
| C=N.CCCC=O | 9.3 ± 0.5 |

CP(C)CCBr.NN

| product | reaction energy (kcal/mol) |
|---|---|
| C=CP(C)C.N[NH3+].[Br-] | -2.2 ± 0.6 |
| CP(C)CC[NH2+]N.[Br-] | -14.7 ± 0.6 |
| CP(C)C(CBr)NN.[H][H] | 15.0 ± 0.6 |

C=C/C=C/OC.CCBr

| product | reaction energy (kcal/mol) |
|---|---|
| C/C=C\[C@@H](OC)[C@@H](C)Br | -19.2 ± 0.6 |
| C/C=C\C(CCBr)OC | -17.8 ± 0.6 |
| COC/C=C\CCCBr | -16.0 ± 0.6 |

O=C(O)CCC(Br)c1cccs1

| product | reaction energy (kcal/mol) |
|---|---|
| Br.O=C(O)C/C=C/c1cccs1 | 19.2 ± 0.8 |
| O=C1CC[C@@H](Br)[C@H]2SC=C[C@@H]2O1 | 18.8 ± 0.8 |
| O=C1CC[C@@H](Br)[C@@H]2SC=C[C@H]2O1 | 18.6 ± 0.8 |
| OC1(O)CCC(Br)=C2SC=CC21 | 21.7 ± 0.8 |
| CCC(Br)c1cccs1.O=C=O | -4.3 ± 0.8 |
| O.O=C=CCC(Br)c1cccs1 | 39.3 ± 0.8 |

CC(Br)OC(F)(F)F.NN

| product | reaction energy (kcal/mol) |
|---|---|
| CC([NH2+]N)OC(F)(F)F.[Br-] | -15.3 ± 0.7 |
| CC(Br)NN.OC(F)(F)F | -13.8 ± 0.7 |

NC1([SiH3])C=N1

| product | reaction energy (kcal/mol) |
|---|---|
| N=CC(=N)[SiH3] | -22.5 ± 0.3 |
| N=CC(N)=[SiH2] | -12.8 ± 0.4 |
| N#CC(=N)[SiH3].[H][H] | -4.0 ± 0.4 |
| NC1N=C1[SiH3] | -6.1 ± 0.3 |